Calculated reaction energies (gas phase, electronic energies; reactants and products apart; closed-shell steps only; ±3 kJ/mol)

Reactant: C#CSCCO.C=NCC#CC
Product: C=C=C(/C=C/SCCO)CN=C
Reaction energy: -159 kJ/mol

Reactant: C#CSCCO.C=NCC#CC
Product: C=NC=C=C(C)C(=C)SCCO
Reaction energy: -182 kJ/mol

* * *

Reactant: CNCC(C)(CS)SC
Product: CNCC(C)(S)CSC
Reaction energy: 2 kJ/mol

Reactant: CNCC(C)(CS)SC
Product: CNC/C(C)=C\S.CS
Reaction energy: 93 kJ/mol

Reactant: CNCC(C)(CS)SC
Product: CNC/C(C)=C/S.CS
Reaction energy: 92 kJ/mol

Reactant: CNCC(C)(CS)SC
Product: C=C(CS)CNC.CS
Reaction energy: 104 kJ/mol

Reactant: CNCC(C)(CS)SC
Product: C=S.CNCC(C)SC
Reaction energy: 119 kJ/mol

Reactant: CNCC(C)(CS)SC
Product: C=C(CNC)SC.CS
Reaction energy: 102 kJ/mol

Reactant: CNCC(C)(CS)SC
Product: C.CNC[C@]1(C)S[C@H]1S
Reaction energy: 64 kJ/mol

Reactant: CNCC(C)(CS)SC
Product: C=NC.CSC(C)CS
Reaction energy: 86 kJ/mol